Ring closure (ring of 6), calculated (gas phase, no zero-point energy; closed-shell steps only)

(barrier, reaction energy; kcal/mol)
- C/C(BN=C=C=S)=C\CN → CC1=[BH-][N+]#CC(=S)C1CN: 26.5 ± 2.1, +17.7 ± 2.1
- C=C=C=C/N=C(\CC)PC → CCC1(PC)CC#CC=N1: 33.9 ± 0.7, +15.5 ± 0.7
- C=C/C(=C\N=N\S)N=C → C=NC1=CCN(S)N=C1: 21.2 ± 0.6, -7.6 ± 0.6
- C/C(C#N)=C/C=C(\C)CN → CC1=C=NC(C)(CN)C=C1: 58.8 ± 0.7, +46.0 ± 0.7
- C=CC#CC(=N)OC → COC1=C=C=CCN1: 60.7 ± 0.7, +44.1 ± 0.6
- O=C=C(Br)C(F)=C=C=S → O=c1sc#cc(F)c1Br: 20.4 ± 0.6, +9.1 ± 0.6